Calculated start, saddle point and product (gas phase, no zero-point energy; ±0.6 kcal/mol)

C=C=CON1CC1 → C1=NC1.C=CC=O

14
reactant, positions in Å
C -3.248 0.262 -0.446
C -1.966 0.234 -0.701
C -0.696 0.266 -1.016
O 0.239 0.780 -0.150
N 1.467 0.039 -0.336
C 1.630 -0.878 0.813
C 2.339 0.419 0.776
H -3.841 1.143 -0.654
H -3.754 -0.593 -0.017
H -0.312 -0.066 -1.971
H 0.771 -0.958 1.460
H 2.152 -1.792 0.575
H 3.386 0.465 0.520
H 1.959 1.209 1.405

14
transition state, 29 kcal/mol above the reactant
C -2.089 0.801 0.722
C -1.267 0.450 -0.237
C -0.608 0.569 -1.455
O 0.598 0.911 -1.488
N 1.710 -0.715 -0.701
C 0.855 -1.195 0.262
C 1.876 -0.216 0.675
H -2.659 1.720 0.648
H -2.217 0.200 1.611
H -1.092 0.151 -2.345
H -0.222 -0.712 0.207
H 0.769 -2.261 0.431
H 1.520 0.787 0.864
H 2.809 -0.497 1.143

14
product, -34 kcal/mol relative to the reactant
C -2.619 0.525 0.436
C -1.305 0.692 0.268
C -0.808 1.567 -0.803
O 0.365 1.779 -1.017
N 2.515 -1.889 -0.774
C 1.689 -1.976 0.164
C 2.432 -0.736 0.255
H -3.322 1.034 -0.212
H -3.026 -0.108 1.210
H -1.591 2.036 -1.426
H -0.567 0.207 0.892
H 0.941 -2.667 0.520
H 2.002 0.187 -0.109
H 3.272 -0.657 0.932

Changing bonds at start, saddle and product (Å; atoms numbered as listed): O4–N5 1.45, 2.12, 4.26; C6–H11 1.08, 1.18, 3.22; C2–H11 3.68, 1.63, 1.08


CCC1=C(C)CCOC1S → CC/C(C=S)=C(\C)CCO

24
reactant, positions in Å
C 1.635 -1.471 -1.620
C 1.128 -0.038 -1.458
C 0.289 0.127 -0.217
C -1.031 -0.093 -0.154
C -1.865 -0.532 -1.320
C -1.777 0.043 1.144
C -0.947 0.751 2.191
O 0.368 0.211 2.223
C 1.058 0.461 1.034
S 1.619 2.217 0.906
H 2.221 -1.777 -0.754
H 0.802 -2.168 -1.719
H 2.267 -1.565 -2.502
H 0.562 0.256 -2.341
H 1.978 0.642 -1.401
H -1.278 -0.728 -2.214
H -2.615 0.224 -1.561
H -2.408 -1.445 -1.066
H -2.067 -0.952 1.496
H -2.705 0.598 0.977
H -0.888 1.821 1.975
H -1.349 0.617 3.192
H 1.961 -0.146 1.082
H 2.520 2.136 1.892

24
transition state, 40 kcal/mol above the reactant
C 1.619 -1.396 -1.812
C 1.073 0.010 -1.564
C 0.339 0.115 -0.251
C -0.970 -0.122 -0.091
C -1.895 -0.530 -1.198
C -1.616 0.018 1.261
C -0.842 0.963 2.133
O 0.528 0.487 2.249
C 1.255 0.407 0.892
S 2.102 1.988 0.983
H 2.295 -1.703 -1.015
H 0.808 -2.122 -1.860
H 2.171 -1.437 -2.750
H 0.414 0.302 -2.380
H 1.892 0.730 -1.556
H -1.376 -0.731 -2.131
H -2.644 0.242 -1.378
H -2.434 -1.436 -0.913
H -1.722 -0.956 1.746
H -2.625 0.421 1.142
H -0.802 1.962 1.695
H -1.213 1.009 3.153
H 1.931 -0.431 1.057
H 1.192 1.404 2.375

24
product, 16 kcal/mol relative to the reactant
C 1.646 -0.843 -2.345
C 0.853 0.383 -1.894
C 0.468 0.303 -0.437
C -0.733 -0.200 -0.045
C -1.691 -0.777 -1.055
C -1.356 -0.237 1.336
C -0.892 0.649 2.479
O 0.124 -0.028 3.211
C 1.460 0.730 0.536
S 2.865 1.495 0.208
H 2.546 -0.951 -1.743
H 1.057 -1.755 -2.237
H 1.945 -0.752 -3.388
H -0.030 0.512 -2.516
H 1.472 1.270 -2.027
H -1.203 -1.114 -1.963
H -2.448 -0.035 -1.326
H -2.221 -1.624 -0.617
H -1.351 -1.271 1.696
H -2.411 -0.003 1.168
H -0.535 1.614 2.106
H -1.746 0.834 3.133
H 1.265 0.463 1.565
H 0.396 0.530 3.942

Bond lengths, start to saddle to product (Å; atoms in order): O8–C9 1.40, 1.54, 3.09; S10–H24 1.34, 1.76, 4.58; O8–H24 2.91, 1.14, 0.96